[1,5] shift of a group, calculated barrier (electronic energies, gas phase; closed-shell steps only)

(barrier; eV)
C=C1CC1(O)/N=C(\N=N)OC | C=C1CNN=C(OC)N=C1O | 1.14 ± 0.03
N#CC1(Cl)C=CC=C1 | N#CC1=CC=CC1Cl | 1.28 ± 0.02
C[SiH2]C(N)/C=N\C#N | C[SiH2]N=C=N/C=C/N | 1.56 ± 0.02
N#CC1(Cl)C=CC=C1 | N#CC1C=CC=C1Cl | 1.68 ± 0.02
C[SiH2]C(N)/C=N\C#N | C[SiH2]N=C=N/C=C\N | 1.76 ± 0.03
OC1=CN=CCCO1 | O=C(O)/C=N\C1CC1 | 1.84 ± 0.02
O=C(CO)/N=C\O/C=C/S | O=C/N=C(/CO)O/C=C/S | 1.90 ± 0.03
CC1=NC(N)(O)CC=C1O | CC1=C(O)C(N)CC(O)=N1 | 2.28 ± 0.03
C=CN=C=C(F)C(=O)Cl | O=C(Cl)C/C=N\C#CF | 3.05 ± 0.03
C[C@H]1C[C@@H]1C#CN=O | CC1CC=C=C=NO1 | 3.36 ± 0.09
C#C/C(S)=C(/C)C(C)N | CC=C=C(S)/C(C)=C\N | 3.49 ± 0.03
C=C/C=C/C(N)N | N/C=C\C=C/CN | 3.61 ± 0.02